Retro-[4+2] cycloaddition, calculated (gas phase, electronic energies; products apart; closed-shell steps only; from a machine-learned potential, ±0.03 eV)

(barrier, reaction energy; eV)
CCC1CCC=C=N1>>C#C/N=C\CC.C=C  2.23  1.17
O=C1N=CCOC1=S>>C=CN=C=O.O=C=S  1.77  -1.24
CC1=C=C(F)C(N)C(F)=N1>>CC#C/C(F)=C/N.N#CF  1.89  0.60
CC1=CCOC2(CC=C2C)O1>>C=CC(C)=O.CC1=CCC1=O  1.40  0.32
CC1OCCC=C1P>>C=C/C(P)=C/C.C=O  2.28  1.38
CCC1CCC=C=N1>>C=CC#N.C=CCC  1.00  -0.54
CNC1C=NOCO1>>C=O.CN/C=C/N=O  1.53  1.25
C[C@@H]1CS[C@@H](CC=O)C=N1>>C/C=N/C=C\CC=O.C=S  2.37  1.74
CC1=NOCCC1=O>>C=C.CC(=C=O)N=O  2.90  2.17
CC1CC=CNN1>>C=CC=N.CC=N  1.93  0.47
CC1=C=CC(SF)OC1>>C=O.CC#C/C=C/SF  1.26  0.12
CC1=C=CC(SF)OC1>>C#CC(=C)C.O=CSF  1.22  -0.13